Isomers, calculated energies in kcal/mol (gas phase, electronic energies; best shapes found; machine-learned potential, ±0.6 kcal/mol)

CC1OCCPC1=O < O=C1CCOCCP1 < O[C@]12C[C@H]1OCCP2 < C=CP[C@@]1(O)C[C@H]1O
0, 3, 23, 33

O=C(Br)CP < O=C(P)CBr < O/C(Br)=C\P < OC1(Br)CP1
0, 12, 18, 20

C/C([SiH2]F)=C(/Br)C#N < CC(F)(Br)C(=[SiH2])C#N < C=C(F)[SiH2]C(Br)=C=N ≈ C[C@]1(F)[SiH2][C@]1(Br)C#N < C[C@]1(F)[Si@@H]2C(=N)[C@@]21Br
0, 61, 68, 68, 88

CC(=O)C(N)NN < C=C(O)C(N)NN < C[C@]1(O)NN[C@H]1N < C=C(O)C([NH3+])[N-]N < C=C(O)[C-](N)N[NH3+]
0, 11, 12, 69, 76

N[C@H]1CC[C@@H](Cl)S1 < CCC(Cl)SC=N < N=CCCC(S)Cl
0, 16, 18

CCC1(CCl)CC[SiH2]C1 < CC[C@]1(CCl)C[SiH2][C@H]1C < C=CC(CC)(C[SiH3])CCl
0, 17, 26

N[SiH]1CC=C(F)C1 < C=C(F)CC[Si-]=[NH2+] < C/C(F)=C\C[SiH]=N ≈ C/C=C(/F)C[SiH]=N < C=C(F)CC[SiH]=N < C=CC(F)C[SiH]=N < [NH3+][SiH]1[CH-]C(F)=CC1
0, 32, 44, 44, 45, 47, 51

CS[Si@]1(S)C[C@H](CCO)CN1 < CS[Si@]1(NS)C[C@@H](C)C[C@@H]1O < CS[Si@@]1(NS)C[C@@H](CCO)C1 < CS/[Si](CC(C)CCO)=N\S
0, 30, 41, 61

CCO/C(C(=O)O)=C(\Cl)C=N < CCOC(=C=O)C(O)(Cl)C=N < CCOC(=C=O)/C(Cl)=C/NO < CCO/C([C]O)=C(Cl)/C=N\O
0, 27, 67, 96

N=C(O)OCC/N=C/Cl < O=C1NN(CCl)CCO1 < OC1=NN(CCl)CCO1 < OC1=NCN(Cl)CCO1 < O=C=NN(CCl)CCO
0, 4, 7, 20, 21